Lowest calculated barriers found (gas phase, electronic energies; products apart; ±3 kJ/mol)

O=COC(CO)C(=S)Br
  Br.O=COC1COC1=S   ΔE +68 kJ/mol; barrier 173 kJ/mol
  O=CO/C(CO)=C(\S)Br   ΔE +33 kJ/mol; barrier 177 kJ/mol
  O[C@@H]1OC[C@@H](C(=S)Br)O1   ΔE +16 kJ/mol; barrier 191 kJ/mol
  O=COS/C(Br)=C/CO   ΔE +72 kJ/mol; barrier 198 kJ/mol
  O=CO[C@@H]1CO[C@@]1(S)Br   ΔE +45 kJ/mol; barrier 202 kJ/mol
  O=C=O.OC/C=C(/S)Br   ΔE -59 kJ/mol; barrier 223 kJ/mol
  C=O.O=COCC(=S)Br   ΔE +84 kJ/mol; barrier 407 kJ/mol